Calculated reactions, lowest barriers found (gas phase, no zero-point energy; products apart; closed-shell steps only)

{
 "reactant": "OC1=C(F)CCCN1",
 "reactions_kcal_mol": [
  {
   "product": "[O-]C1=C(F)CCC[NH2+]1",
   "reaction_energy": 23.4,
   "barrier": 42.5,
   "error": 0.6,
   "type": "[1,3] hydrogen shift"
  },
  {
   "product": "FC1=C=NCCC1.O",
   "reaction_energy": 56.9,
   "barrier": 73.4,
   "error": 0.6,
   "type": "loss of water"
  },
  {
   "product": "C=CCC(F)C(=N)O",
   "reaction_energy": 1.4,
   "barrier": 76.2,
   "error": 0.6
  },
  {
   "product": "C=CC/C(F)=C(\\N)O",
   "reaction_energy": 16.3,
   "barrier": 81.5,
   "error": 0.6
  },
  {
   "product": "C=N/C(O)=C(/F)CC",
   "reaction_energy": 13.5,
   "barrier": 105.3,
   "error": 0.6
  }
 ]
}

---

{
 "reactant": "O=NSC1=CC1",
 "reactions_kcal_mol": [
  {
   "product": "O=NCC=C=S",
   "reaction_energy": -24.1,
   "barrier": 20.0,
   "error": 0.4
  }
 ]
}

---

{
 "reactant": "CO[C@H](C)[C@@](Cl)(C#N)[C@H](C)S",
 "reactions_kcal_mol": [
  {
   "product": "CO[C@H](C)[C@@]1(Cl)[C]NS[C@H]1C",
   "reaction_energy": 36.8,
   "barrier": 63.9,
   "error": 0.8
  },
  {
   "product": "C.CO[C@H](C)[C@@](Cl)(C#N)C=S",
   "reaction_energy": 23.6,
   "barrier": 93.4,
   "error": 2.2,
   "type": "loss of methane"
  }
 ]
}

---

{
 "reactant": "OC1=C(CCl)OC1",
 "reactions_kcal_mol": [
  {
   "product": "C=C1OCC1=O.Cl",
   "reaction_energy": -3.7,
   "barrier": 26.0,
   "error": 0.5,
   "type": "loss of hydrogen chloride"
  },
  {
   "product": "C=C(O)C(=O)CCl",
   "reaction_energy": -34.5,
   "barrier": 28.6,
   "error": 0.5,
   "type": "ring opening"
  },
  {
   "product": "O=C1COC1CCl",
   "reaction_energy": -17.5,
   "barrier": 62.5,
   "error": 0.5
  },
  {
   "product": "OC1[CH-][O+]=C1CCl",
   "reaction_energy": 43.6,
   "barrier": 67.9,
   "error": 2.1,
   "type": "[1,2] hydrogen shift"
  }
 ]
}

---

{
 "reactant": "N/C(F)=N\\C#CC1=CCC1",
 "reactions_kcal_mol": [
  {
   "product": "N=C(F)N=C=CC1=CCC1",
   "reaction_energy": -0.3,
   "barrier": 37.0,
   "error": 0.7,
   "type": "[1,5] hydrogen shift"
  },
  {
   "product": "N[C@]1(F)N=C=C=C2CC[C@@H]21",
   "reaction_energy": 42.1,
   "barrier": 76.4,
   "error": 0.7,
   "type": "ring closure (ring of 6)"
  },
  {
   "product": "N/C(F)=N\\C=C=C1[C@@H]2C[C@H]12",
   "reaction_energy": 28.6,
   "barrier": 81.6,
   "error": 0.7
  }
 ]
}

---

{
 "reactant": "CO[C@H]1OC[C@@H]1[C@H](C)O",
 "reactions_kcal_mol": [
  {
   "product": "C=O.CO/C=C/C(C)O",
   "reaction_energy": 15.2,
   "barrier": 56.1,
   "error": 0.4,
   "type": "retro-[2+2] cycloaddition"
  },
  {
   "product": "C=CC(C)O.COC=O",
   "reaction_energy": -7.8,
   "barrier": 59.3,
   "error": 0.4,
   "type": "retro-[2+2] cycloaddition"
  },
  {
   "product": "C/C=C1/COC1OC.O",
   "reaction_energy": 16.0,
   "barrier": 72.8,
   "error": 0.4,
   "type": "loss of water"
  },
  {
   "product": "CO/C=C(/CO)C(C)O",
   "reaction_energy": -2.5,
   "barrier": 84.6,
   "error": 0.4
  }
 ]
}

---

{
 "reactant": "CN/C(C=N)=C/CC=O",
 "reactions_kcal_mol": [
  {
   "product": "CNC(/C=C\\C=O)=C/N",
   "reaction_energy": 4.3,
   "barrier": 42.6,
   "error": 0.6,
   "type": "[1,5] hydrogen shift"
  },
  {
   "product": "CNC(/C=C/C=O)=C/N",
   "reaction_energy": 0.3,
   "barrier": 44.1,
   "error": 0.6,
   "type": "[1,5] hydrogen shift"
  },
  {
   "product": "C/N=C(\\C=N)CCC=O",
   "reaction_energy": 1.8,
   "barrier": 64.7,
   "error": 0.6,
   "type": "[1,3] hydrogen shift"
  },
  {
   "product": "CNC1(C=N)C=CCO1",
   "reaction_energy": 2.8,
   "barrier": 65.7,
   "error": 0.6
  }
 ]
}

---

{
 "reactant": "C[C@H]1OP2[C@H](O)N1CN2C#N",
 "reactions_kcal_mol": [
  {
   "product": "C=CN1CN(C#N)P(O)C1O",
   "reaction_energy": 7.4,
   "barrier": 43.2,
   "error": 0.8
  },
  {
   "product": "CC1O[P-][NH+](C#N)CN1C=O",
   "reaction_energy": 46.7,
   "barrier": 48.6,
   "error": 0.8
  },
  {
   "product": "C[C@H]1OP2[C@@H]3OC(=N)N2CN13",
   "reaction_energy": 7.2,
   "barrier": 53.3,
   "error": 0.8
  },
  {
   "product": "CC1NC[N+](C#N)=P(=C[O-])O1",
   "reaction_energy": 8.8,
   "barrier": 56.6,
   "error": 0.8
  },
  {
   "product": "CC1OPN(C#N)CN1C=O",
   "reaction_energy": -0.6,
   "barrier": 65.2,
   "error": 0.8
  },
  {
   "product": "CC1OP=C(O)N1CNC#N",
   "reaction_energy": 20.1,
   "barrier": 80.7,
   "error": 0.8
  },
  {
   "product": "CC1OP2C(O)[NH+]1[CH-]N2C#N",
   "reaction_energy": 58.2,
   "barrier": 87.5,
   "error": 0.8,
   "type": "[1,2] hydrogen shift"
  },
  {
   "product": "CC1OP=C(O)N1CN=C=N",
   "reaction_energy": 24.7,
   "barrier": 89.2,
   "error": 0.8
  }
 ]
}